Calculated barriers (gas phase, no zero-point energy)

reactant: CC/C=N/OC(C)(Cl)CCl
product: C=C(CCl)O/N=C/CC.Cl
barrier: 42 ± 1 kcal/mol

reactant: CC/C=N/OC(C)(Cl)CCl
product: CC(O)(Cl)CCl.CCC#N
barrier: 54 ± 1 kcal/mol

reactant: CC/C=N/OC(C)(Cl)CCl
product: C=C(Cl)CCl.CCCN=O
barrier: 68 ± 1 kcal/mol

reactant: CC/C=N/OC(C)(Cl)CCl
product: C/C(Cl)=C\Cl.CCCN=O
barrier: 70 ± 1 kcal/mol

reactant: CC/C=N/OC(C)(Cl)CCl
product: C/C=C/NOC(C)(Cl)CCl
barrier: 70 ± 1 kcal/mol

---

reactant: CC(C)(CS)NCS
product: CC(C)(CS)[NH2+]C[S-]
barrier: 29 ± 1 kcal/mol

reactant: CC(C)(CS)NCS
product: C=NC(C)(C)CS.S
barrier: 44 ± 1 kcal/mol

reactant: CC(C)(CS)NCS
product: CC(C)=CS.NCS
barrier: 66 ± 1 kcal/mol

reactant: CC(C)(CS)NCS
product: C=C(C)CS.NCS
barrier: 74 ± 1 kcal/mol

reactant: CC(C)(CS)NCS
product: CC(C)(CS)NC=S.[H][H]
barrier: 74 ± 1 kcal/mol

reactant: CC(C)(CS)NCS
product: C=S.CC(C)NCS
barrier: 77 ± 1 kcal/mol

---

reactant: C#CCOS(=O)(=O)c1ccccc1
product: C=C=COS(=O)(=O)c1ccccc1
barrier: 41 ± 1 kcal/mol

reactant: C#CCOS(=O)(=O)c1ccccc1
product: O=S12=C3C=CC=CC3C=C(CO1)O2
barrier: 79 ± 1 kcal/mol

---

reactant: Cc1non(O)[nH]o1
product: CC(=O)N=O.N=NO
barrier: 9 ± 1 kcal/mol

reactant: Cc1non(O)[nH]o1
product: C/C(=N/O)ONN=O
barrier: 41 ± 1 kcal/mol

reactant: Cc1non(O)[nH]o1
product: C/C(=N/ON=O)ON
barrier: 44 ± 1 kcal/mol

reactant: Cc1non(O)[nH]o1
product: CC(N=O)ONN=O
barrier: 47 ± 1 kcal/mol

---

reactant: C=CCc1[nH]nnc1C
product: C=CCc1n[nH]nc1C
barrier: 49 ± 1 kcal/mol

reactant: C=CCc1[nH]nnc1C
product: C=C1N=NN[C@]12C[C@@H]2C
barrier: 53 ± 1 kcal/mol

reactant: C=CCc1[nH]nnc1C
product: C=CCC1N=NN=C1C
barrier: 56 ± 1 kcal/mol

reactant: C=CCc1[nH]nnc1C
product: Cc1nnn2c1CCC2
barrier: 86 ± 1 kcal/mol

reactant: C=CCc1[nH]nnc1C
product: C1CCc2[nH]nnc2C1
barrier: 99 ± 1 kcal/mol

reactant: C=CCc1[nH]nnc1C
product: C=C1CC12NNN=C2C
barrier: 108 ± 1 kcal/mol

---

reactant: C=C(N)C(O)N(O)C#CC
product: C=C(N)C=O.CC=C=NO
barrier: 32 ± 1 kcal/mol

reactant: C=C(N)C(O)N(O)C#CC
product: CC#CN1O[C@](C)(N)[C@@H]1O
barrier: 39 ± 1 kcal/mol

reactant: C=C(N)C(O)N(O)C#CC
product: C=C(N)C(O)N=C=C(C)O
barrier: 52 ± 2 kcal/mol

---

reactant: CC(C)=CC1C=NC1
product: C=N/C=C/C=C(C)C
barrier: 29 ± 1 kcal/mol

reactant: CC(C)=CC1C=NC1
product: C#N.C=CC=C(C)C
barrier: 65 ± 2 kcal/mol

reactant: CC(C)=CC1C=NC1
product: CC(C)[C@H]1[C@H]2C=N[C@H]21
barrier: 68 ± 1 kcal/mol

---

reactant: CC([SiH2]N=C=O)SO
product: CC=S.O=C=N[SiH2]O
barrier: 33 ± 1 kcal/mol

reactant: CC([SiH2]N=C=O)SO
product: CC(=S)[SiH2]N=C=O.O
barrier: 54 ± 1 kcal/mol

reactant: CC([SiH2]N=C=O)SO
product: CC1[SiH2]NC(=O)OS1
barrier: 58 ± 1 kcal/mol

reactant: CC([SiH2]N=C=O)SO
product: OSC1CC(O)=N[SiH2]1
barrier: 89 ± 1 kcal/mol